Loss of acetaldehyde: 12 computed examples (electronic energies, gas phase; products apart; closed-shell steps only; from a machine-learned potential)

barrier, reaction energy in kcal/mol
CC/N=C(\C=C=N)SC(C)O → CC=O.CCNC(=S)C=C=N: 13 ± 1, 6 ± 1
CC(O)C/C(Cl)=C/F → C=C(Cl)CF.CC=O: 48 ± 1, 15 ± 1
C/C(=C\N)[C@@H](S)[C@H](C)O → C/C(=C\S)CN.CC=O: 51 ± 1, 18 ± 1
C=CO/C(N)=C/N → CC=O.NC#CN: 62 ± 1, 28 ± 1
CSC#CSC1OCCO1 → CC=O.CSC#CSC=O: 80 ± 1, 6 ± 1
COC(C)OC(=O)O → CC=O.COC(=O)O: 82 ± 1, 11 ± 1
C#CCOC(C)C[SiH2]N → C=C=CC[SiH2]N.CC=O: 88 ± 1, 2 ± 1
CCOCCC(C)F → CC=O.CCC(C)F: 89 ± 2, 3 ± 1
CC(O)C/C(Cl)=C/F → C/C(Cl)=C/F.CC=O: 91 ± 1, 15 ± 1
CC(O)CN1CC1=S → CC=O.CN1CC1=S: 93 ± 1, 17 ± 1
CC(=O)C(N)CPN → CC=O.N=CCPN: 95 ± 1, 22 ± 1
CC[C@@H](O)[C@](C)(N)[C@@H](C)O → CC=O.CC[C@@H](O)[C@H](C)N: 98 ± 1, 16 ± 1